Lowest calculated barriers found (gas phase, electronic energies; products apart; ±0.4 kcal/mol)

reactant: CC(O)(S)C#N
product: CC(=S)C#N.O
barrier: 42.2 kcal/mol
reaction energy: 10.1 kcal/mol

reactant: CC(O)(S)C#N
product: CC(=O)C#N.S
barrier: 49.1 kcal/mol
reaction energy: 9.9 kcal/mol

reactant: CC(O)(S)C#N
product: CC(=O)S.[C-]#[NH+]
barrier: 55.5 kcal/mol
reaction energy: 19.9 kcal/mol

reactant: CC(O)(S)C#N
product: CC1(O)SC1=N
barrier: 64.7 kcal/mol
reaction energy: 12.7 kcal/mol

reactant: CC(O)(S)C#N
product: C=C(S)C#N.O
barrier: 72.8 kcal/mol
reaction energy: 12.1 kcal/mol